Computed reactant, transition state and product (gas phase, electronic energies; from a machine-learned potential, ±6 kJ/mol)

NN1CC2CCC=C21 → N=NCC1C=CCC1

Start (Å)
N -0.594 -2.383 -1.034
N 0.377 -1.605 -0.371
C 0.158 -1.320 1.089
C 0.724 0.109 0.840
C -0.034 1.427 1.024
C -0.063 2.021 -0.415
C -0.096 0.780 -1.305
C 0.422 -0.217 -0.585
H -1.312 -1.769 -1.414
H -0.147 -2.858 -1.805
H 0.694 -1.993 1.753
H -0.909 -1.302 1.319
H 1.785 0.177 1.074
H -1.058 1.224 1.338
H 0.420 2.099 1.752
H -0.936 2.654 -0.572
H 0.818 2.640 -0.601
H -0.537 0.738 -2.288

Saddle point (Å), 212 kJ/mol above the start
N -0.518 -2.973 -0.402
N 0.449 -2.409 0.353
C -0.024 -1.175 0.940
C 0.726 0.025 0.360
C 0.132 1.388 0.832
C -0.229 2.206 -0.438
C 0.058 1.264 -1.592
C 0.566 0.141 -1.118
H -1.197 -2.345 -0.819
H -0.152 -3.657 -1.044
H 0.149 -1.212 2.018
H -1.101 -1.033 0.780
H 1.779 -0.073 0.625
H -0.761 1.203 1.429
H 0.837 1.926 1.462
H -1.272 2.527 -0.434
H 0.383 3.105 -0.524
H -0.112 1.518 -2.627

Product (Å), -87 kJ/mol from the start
N 0.093 -3.291 -0.150
N 0.809 -2.425 0.384
C 0.032 -1.303 0.911
C 0.459 -0.014 0.222
C -0.170 1.235 0.866
C -0.380 2.228 -0.290
C -0.450 1.321 -1.490
C 0.012 0.100 -1.214
H 0.101 -0.711 -1.922
H 0.728 -4.023 -0.489
H 0.268 -1.240 1.975
H -1.036 -1.488 0.780
H 1.552 0.038 0.268
H -1.142 0.960 1.281
H 0.436 1.638 1.675
H -1.273 2.839 -0.162
H 0.466 2.914 -0.385
H -0.793 1.648 -2.462

Changing bonds at start, saddle and product (Å; atoms numbered as listed): N1–H9 1.02, 1.01, 3.13; N2–C8 1.41, 2.95, 3.09; C8–H9 2.47, 3.06, 1.08